Easiest reactions found, calculated (electronic energies, gas phase; products apart; machine-learned potential)

From CCSC(O)[SiH2]C
  CCS.C[SiH2]C=O   Ea = 214 ± 2 kJ/mol, energy change +82 ± 2 kJ/mol
  CCS/C=[SiH]/C.O   Ea = 286 ± 2 kJ/mol, energy change +109 ± 2 kJ/mol  (loss of water)
  CCS/C=[SiH]\C.O   Ea = 294 ± 2 kJ/mol, energy change +109 ± 2 kJ/mol  (loss of water)
From CN(S)B(N)C(=O)CN
  CN(S)B(N)CN.[C-]#[O+]   Ea = 190 ± 3 kJ/mol, energy change +24 ± 3 kJ/mol  (loss of carbon monoxide)
  CN(S)B(N)C1(O)CN1   Ea = 241 ± 3 kJ/mol, energy change +69 ± 3 kJ/mol
  C[N+](=S)B(N)C([O-])CN   Ea = 244 ± 9 kJ/mol, energy change +213 ± 9 kJ/mol  ([1,4] hydrogen shift)
  CN.CN1SC(=O)B1N   Ea = 269 ± 3 kJ/mol, energy change +77 ± 3 kJ/mol  (loss of methylamine)
  C=N.CN(S)BN.[C-]#[O+]   Ea = 299 ± 3 kJ/mol, energy change +119 ± 3 kJ/mol
From C=C[C@]1(C)O[C@@H]1S
  C/C=C(/C)OC=S   Ea = 110 ± 2 kJ/mol, energy change -65 ± 2 kJ/mol
  C=CC(C)(O)C=S   Ea = 164 ± 2 kJ/mol, energy change -46 ± 2 kJ/mol
  C=CC(C)(S)C=O   Ea = 172 ± 2 kJ/mol, energy change -73 ± 2 kJ/mol
  C/C(C=O)=C/CS   Ea = 206 ± 2 kJ/mol, energy change -86 ± 2 kJ/mol
  C[C@]12CCS[C@H]1O2   Ea = 227 ± 9 kJ/mol, energy change -71 ± 2 kJ/mol
  C=CC(=O)C(C)S   Ea = 232 ± 2 kJ/mol, energy change -98 ± 2 kJ/mol